Isomers, calculated energies in kcal/mol (gas phase, electronic energies; best shapes found; from a machine-learned potential, ±0.6 kcal/mol)

isomer,energy
C/N=C(\CF)OCC=O,0.0
CN1/C(=C\F)OCC1O,2.3
CN/C(=C\F)OCC=O,13.8
C[N+]1=C(O)CO[C-]1CF,38.0

isomer,energy
C=C(C(C)=O)C(C)Cl,0.0
C=C(O)C(=C)C(C)Cl,12.3
CC(Cl)C1=C(O)CC1,16.2
C=C(O)[C@@]1(C)C[C@H]1Cl,21.9
C[C@@H](Cl)[C@]1(C)CC1=O,23.9

isomer,energy
CC1=CCC(F)CO1,0.0
C/C=C1\CC(F)CO1,5.6
CC#CCC(F)CO,26.8

isomer,energy
C=NOC(=O)CC(=O)O,0.0
C=NOC(=O)C=C(O)O,7.3
C=NO/C(O)=C/C(=O)O,7.4

isomer,energy
CC(C)[C@@]1(C)CO[C@@H](C)C1,0.0
C/C=C/C(C)(CO)C(C)C,11.1
CC[C@@H]1OC[C@]1(C)C(C)C,18.3

isomer,energy
C=C(C)C(F)CCC,0.0
CC/C=C(/F)CCC,0.4
C/C=C/C(F)CCC,0.9
CCCC(F)C1CC1,7.3